Calculated reactions, lowest barriers found (electronic energies, gas phase; products apart; machine-learned potential, ±0.6 kcal/mol)

product, barrier, reaction energy (kcal/mol)

CC/N=C/C(S)C(C)=O
CC/N=C/[C@H]1S[C@@]1(C)O	33.8	4.3
CCN/C=C(/S)C(C)=O	52.3	-9.5  ([1,3] hydrogen shift)
CC/N=C/C(S)=C(/C)O	67.0	-4.2  ([1,3] hydrogen shift)
C=C(O)C(S)/C=N/CC	69.9	12.1  ([1,3] hydrogen shift)
CC/N=C/C=S.CC=O	74.7	26.0  (loss of acetaldehyde)